Calculated reaction path (electronic energies, gas phase; ±0.7 kcal/mol)

CCC(C)(NN=O)C(C)=S → CC[C@]1(C)N=NO[C@@]1(C)S

22
reactant, positions in Å
C 0.707 -0.314 -2.209
C -0.244 0.163 -1.120
C 0.282 -0.057 0.313
C 1.460 0.878 0.595
N 0.794 -1.416 0.458
N 0.046 -2.505 0.419
O -1.141 -2.291 0.211
C -0.780 0.215 1.396
C -1.979 1.017 0.998
S -0.540 -0.258 2.929
H 1.682 0.168 -2.147
H 0.292 -0.086 -3.188
H 0.857 -1.391 -2.153
H -0.431 1.231 -1.241
H -1.194 -0.351 -1.236
H 1.851 0.691 1.594
H 1.128 1.914 0.543
H 2.253 0.734 -0.139
H 1.739 -1.591 0.755
H -2.566 0.467 0.262
H -2.591 1.226 1.868
H -1.676 1.958 0.533

22
transition state, 37 kcal/mol above the reactant
C 0.773 -0.388 -2.304
C -0.186 0.115 -1.232
C 0.342 -0.042 0.201
C 1.472 0.953 0.458
N 0.912 -1.405 0.463
N -0.051 -2.317 0.423
O -1.211 -1.855 0.446
C -0.728 0.070 1.257
C -1.978 0.850 1.062
S -0.182 -0.385 2.779
H 1.737 0.115 -2.262
H 0.348 -0.208 -3.291
H 0.947 -1.456 -2.198
H -0.386 1.178 -1.384
H -1.135 -0.406 -1.339
H 1.916 0.799 1.438
H 1.092 1.975 0.404
H 2.245 0.828 -0.295
H 0.863 -1.204 1.803
H -2.501 0.516 0.170
H -2.630 0.769 1.926
H -1.709 1.900 0.919

22
product, -15 kcal/mol relative to the reactant
C 0.815 -0.071 -2.435
C -0.184 0.145 -1.304
C 0.360 -0.167 0.103
C 1.520 0.736 0.467
N 0.795 -1.590 0.057
N -0.084 -2.340 0.455
O -1.225 -1.608 0.936
C -0.787 -0.265 1.132
C -1.963 0.669 0.935
S -0.262 -0.054 2.877
H 1.663 0.606 -2.367
H 0.327 0.112 -3.391
H 1.193 -1.091 -2.437
H -0.523 1.182 -1.304
H -1.059 -0.482 -1.476
H 2.002 0.417 1.385
H 1.161 1.755 0.610
H 2.260 0.733 -0.328
H 0.705 -0.979 2.847
H -2.424 0.500 -0.033
H -2.705 0.489 1.709
H -1.634 1.706 1.002

Bond lengths, start to saddle to product (Å; atoms in order): N5–H19 1.01, 1.36, 2.86; O7–C8 2.80, 2.14, 1.43; S10–H19 3.42, 1.65, 1.34